Calculated reactions, lowest barriers found (gas phase, no zero-point energy; reactants and products apart; closed-shell steps only; from a machine-learned potential)

{"reactant": "C/C=N/N=S.COF", "reactions_kcal_mol": [{"product": "COS/N=N\\C(C)F", "barrier": 6.0, "reaction_energy": -92.5, "error": 0.7}]}

---

{"reactant": "COCC(C)/C(O)=C(\\C)F", "reactions_kcal_mol": [{"product": "COCC(C)C(C)=C=O.F", "barrier": 59.3, "reaction_energy": 9.5, "error": 0.7, "type": "loss of hydrogen fluoride"}, {"product": "C=C=C(O)C(C)COC.F", "barrier": 75.3, "reaction_energy": 28.9, "error": 0.7, "type": "loss of hydrogen fluoride"}, {"product": "C/C=C(\\O)C(C)(C)F.C=O", "barrier": 79.4, "reaction_energy": 5.8, "error": 0.7, "type": "loss of formaldehyde"}, {"product": "COCC(C)=C=C(C)F.O", "barrier": 83.0, "reaction_energy": 29.7, "error": 0.7, "type": "loss of water"}, {"product": "C.C/C(F)=C(/O)C(C)C=O", "barrier": 94.0, "reaction_energy": -0.2, "error": 2.1, "type": "loss of methane"}, {"product": "CC1CCC(F)=C1O.CO", "barrier": 101.4, "reaction_energy": 2.4, "error": 0.7, "type": "loss of methanol"}]}

---

{"reactant": "C#CC/C=C\\SC(F)C=C", "reactions_kcal_mol": [{"product": "C#CCC(C=S)C/C=C\\F", "barrier": 25.3, "reaction_energy": -3.5, "error": 0.7, "type": "[3,3] sigmatropic shift"}, {"product": "C#CCC1CC=C(F)SC1", "barrier": 67.2, "reaction_energy": -23.5, "error": 0.7}]}

---

{"reactant": "C=CC(S/C=C\\S)[Si](C)(C)C", "reactions_kcal_mol": [{"product": "C[Si](C)(C)/C=C\\CC(S)C=S", "barrier": 26.7, "reaction_energy": 1.4, "error": 0.8, "type": "[3,3] sigmatropic shift"}]}

---

{"reactant": "CC[C@H](O)[C@H](O)F", "reactions_kcal_mol": [{"product": "CCC(O)C=O.F", "barrier": 46.7, "reaction_energy": 12.2, "error": 0.5, "type": "loss of hydrogen fluoride"}, {"product": "C/C=C/C(O)F.O", "barrier": 74.5, "reaction_energy": 16.1, "error": 0.5, "type": "loss of water"}, {"product": "CC/C=C(\\O)F.O", "barrier": 86.0, "reaction_energy": 18.4, "error": 0.5, "type": "loss of water"}, {"product": "CC/C(O)=C/F.O", "barrier": 87.7, "reaction_energy": 20.6, "error": 0.5, "type": "loss of water"}, {"product": "CCC(O)C(=O)F.[H][H]", "barrier": 88.4, "reaction_energy": 18.1, "error": 0.5, "type": "loss of hydrogen"}]}

---

{"reactant": "C=CC(C#N)S/C=C/c1ccncc1", "reactions_kcal_mol": [{"product": "C=CC1(S/C=C/c2ccncc2)C=N1", "barrier": 73.3, "reaction_energy": 36.6, "error": 1.0}]}

---

{"reactant": "C=CCS/C=C/O", "reactions_kcal_mol": [{"product": "C=CCC(O)C=S", "barrier": 25.5, "reaction_energy": -1.7, "error": 0.5, "type": "[3,3] sigmatropic shift"}, {"product": "C=CC[C@H]1S[C@@H]1O", "barrier": 43.0, "reaction_energy": -2.8, "error": 0.5}, {"product": "OC1CC=CSC1", "barrier": 63.3, "reaction_energy": -23.2, "error": 0.5}, {"product": "O=CC1CCCS1", "barrier": 70.4, "reaction_energy": -28.4, "error": 0.5}]}

---

{"reactant": "C=CN1C(F)=C/C1=C\\C", "reactions_kcal_mol": [{"product": "C=C/N=C(\\F)C=C=CC", "barrier": 29.3, "reaction_energy": -15.1, "error": 0.7, "type": "ring opening"}, {"product": "C=C/N=C(/F)C=C=CC", "barrier": 39.2, "reaction_energy": -12.2, "error": 0.7, "type": "ring opening"}, {"product": "C[C@H]1C[C@@H]2N3C1=C[C@]23F", "barrier": 58.1, "reaction_energy": 15.9, "error": 0.7}]}

---

{"reactant": "C=CC(S/C=C/O)c1ccccc1", "reactions_kcal_mol": [{"product": "OC(C=S)C/C=C/c1ccccc1", "barrier": 28.7, "reaction_energy": -5.2, "error": 0.9, "type": "[3,3] sigmatropic shift"}, {"product": "C=C[C@@]1(S/C=C/O)[C@H]2C=CC=C[C@H]21", "barrier": 76.2, "reaction_energy": 35.2, "error": 2.2}]}

---

{"reactant": "O=C1SCC1(O)F", "reactions_kcal_mol": [{"product": "O=C(F)CS.[C-]#[O+]", "barrier": 43.2, "reaction_energy": -2.5, "error": 0.5, "type": "loss of carbon monoxide"}, {"product": "[O-]C1(F)C[S+]=C1O", "barrier": 46.7, "reaction_energy": 43.1, "error": 0.5, "type": "[1,4] hydrogen shift"}, {"product": "F.O=C1CSC1=O", "barrier": 47.4, "reaction_energy": 8.6, "error": 0.5, "type": "loss of hydrogen fluoride"}, {"product": "C=C(O)F.O=C=S", "barrier": 56.0, "reaction_energy": 0.1, "error": 0.5, "type": "retro-[2+2] cycloaddition"}, {"product": "F.O=C1SC=C1O", "barrier": 67.8, "reaction_energy": 26.2, "error": 0.5, "type": "loss of hydrogen fluoride"}, {"product": "O=C(O)C1(F)CS1", "barrier": 77.7, "reaction_energy": 1.8, "error": 0.5}, {"product": "CSC(=O)C(=O)F", "barrier": 79.0, "reaction_energy": -6.1, "error": 0.5}, {"product": "O=CC(O)(F)C=S", "barrier": 83.9, "reaction_energy": 19.2, "error": 0.5}]}

---

{"reactant": "COCCC(=O)Oc1ccccc1", "reactions_kcal_mol": [{"product": "COCCC(=O)O.c1ccccc#1", "barrier": 77.3, "reaction_energy": 74.4, "error": 0.5}]}

---

{"reactant": "NC1=C=CN=C1.Oc1nccs1", "reactions_kcal_mol": [{"product": "NC1=C=C[N-][C@H]1[C@@H]1C=[S+]C(O)=N1", "barrier": 14.6, "reaction_energy": -4.6, "error": 2.2, "type": "addition"}]}